Isomers, calculated energies in eV (electronic energies, gas phase; best shapes found; ±0.03 eV)

C=CSS/C(C)=N/N  0.00
C[C@H]1SS[C@@]1(C)N=N  0.10
C[C@@]12SS[C@@H]1CN2N  0.42
CC12C(CN1N)S2=S  1.14

CC1=NCCN(S)C1C  0.00
C=C1NCCN(S)C1C  0.29
C=CN(S)C(C)C(C)=N  0.58
CC1=[NH+]CCN([S-])C1C  1.50

CCCCC1=NCS1  0.00
C=NC(=S)CCCC  0.09
CCCC1S/C1=N/C  0.48

C[C@@]1(N)CC(O)=C[Si@@]1(N)O  0.00
CC(C)(N)[Si](N)(O)C=C=O  0.18
CC(=N)[Si](N)(O)/C=C(\C)O  0.36
C=C(O)CC(C)(N)[Si](N)=O  1.29
C=C(O)CC(C)(N)[Si](=N)O  2.03